Isomers by computed energy, kcal/mol (gas phase, no zero-point energy; best shapes found)

O=C(O)CCC(=O)C(O)O  0.0
O=C1CCC(O)(C(O)O)O1  0.2 ± 0.4
O=C(O)C/C=C(/O)C(O)O  13.4 ± 0.4
OC(O)=C1CCC(O)(O)O1  21.9 ± 0.4
OC(O)C1=CCC(O)(O)O1  22.0 ± 0.4
OC1=CCC(O)(C(O)O)O1  24.8 ± 0.4

C=N/C(C)=C/C=N  0.0
CC1=NC/C1=C\N  3.8 ± 0.5
C/N=C(/C)C#CN  16.0 ± 0.5
C=NC(C)=C=CN  19.3 ± 0.5
CC1=C=C[NH2+]C[N-]1  49.9 ± 0.6
CC1=C(C=N)N1C  51.3 ± 0.5

CN/N=C/C=P  0.0
C/N=N/C=C\P  4.3 ± 0.4
CNN=C=CP  15.8 ± 0.4
CNN[C]C=P  36.7 ± 0.5
C[NH2+][N-]C1=CP1  47.1 ± 0.4

C=C(F)C(C)C#N  0.0
C[C@@]1(F)C[C@H]1C#N  5.4 ± 0.5
C[C@@]1(C#N)C[C@@H]1F  10.2 ± 0.5
CC1C(=N)C=C1F  21.7 ± 0.5
C=C(F)C1CC1=N  37.5 ± 0.5
C=C(F)C1(C)C=N1  40.5 ± 0.5
CC1[C]NC=C1F  41.9 ± 0.5

CNO[C@](C)(F)C(=O)[C@H](C)F  0.0
CNOC(C)(O)/C(F)=C(\C)F  15.2 ± 0.8
CNO[C@@]1(C)O[C@]1(F)[C@H](C)F  20.2 ± 0.8

C=C(C)CC(=O)C(O)S(C)=O  0.0
C[S+]1OC(C)(C)CC([O-])=C1O  19.3 ± 0.8
C=C(C)C/C([O-])=C(/O)[S+](C)O  20.7 ± 0.8
[CH2-][S+]1OCC(C)CC(=O)C1O  22.7 ± 0.8
C=C(C)CC(=O)C(O)[S+]([CH2-])O  30.2 ± 0.8